Isomers by computed energy, kcal/mol (gas phase, no zero-point energy; best shapes found; machine-learned potential, ±0.5 kcal/mol)

isomer,energy
CC(C)C(=S)CP,0.0
CC(C)C1(S)CP1,1.1
CC(C)=C(S)CP,3.6
C=C(C)C(S)CP,6.2

---

isomer,energy
CC1SCC2CN1C2,0.0
C=CCSC(C)N=C,4.0
C=CN1CC(CS)C1,11.0